Easiest reactions found, calculated (electronic energies, gas phase; relative to separate molecules; products apart, ions in contact; closed-shell steps only)

CC(C)N=C=N.FC1C=NCO1

| product | barrier (eV) | reaction energy (eV) |
|---|---|---|
| CC(C)NC(=N)[C@@H]1N=CO[C@H]1F | 2.06 ± 0.04 | -1.45 ± 0.04 |
| CC(C)NC(=N)[C@@H]1N=CO[C@@H]1F | 2.09 ± 0.04 | -1.36 ± 0.04 |
| CC(C)N(C=N)C1(F)C=NCO1 | 2.93 ± 0.09 | -0.80 ± 0.04 |


CC/C(C)=C\SC

| product | barrier (eV) | reaction energy (eV) |
|---|---|---|
| C.C/C=C(/C)C=S | 3.08 ± 0.02 | 0.61 ± 0.02 |


C/C=C1\[C]N(C)N1.N=CP1NC1=O

| product | barrier (eV) | reaction energy (eV) |
|---|---|---|
| C/C=C1\C=[N+](C)N1.N=CP1N=C1[O-] | -0.54 ± 0.04 | -0.82 ± 0.04 |


CC#CC(Cl)CN

| product | barrier (eV) | reaction energy (eV) |
|---|---|---|
| C=N.CC=C=CCl | 2.34 ± 0.02 | 1.19 ± 0.02 |
| CC#C/C=C\N.Cl | 2.35 ± 0.02 | 0.32 ± 0.02 |
| CC#C/C=C/N.Cl | 2.37 ± 0.02 | 0.44 ± 0.02 |
| C=C=C=CCN.Cl | 2.45 ± 0.02 | 1.25 ± 0.02 |
| CC1=CC(Cl)CN1 | 3.57 ± 0.02 | -1.28 ± 0.02 |
| C=C=C=C(Cl)CN.[H][H] | 3.88 ± 0.02 | 1.97 ± 0.02 |
| C=N.CC#CCCl | 4.50 ± 0.02 | 1.11 ± 0.02 |


C=C(C/C=C\C)SC

| product | barrier (eV) | reaction energy (eV) |
|---|---|---|
| C=C[C@@H]1C[C@@]1(C)SC | 1.88 ± 0.03 | 0.19 ± 0.02 |
| C=C[C@H]1C[C@H](SC)C1 | 2.67 ± 0.09 | 0.19 ± 0.02 |
| CC(C)C1CC(=S)C1 | 3.41 ± 0.09 | -0.20 ± 0.02 |
| [CH2-]/[S+]=C(\C)C/C=C\C | 3.53 ± 0.09 | 1.33 ± 0.02 |
| CSC1=CC(C)CC1 | 4.31 ± 0.03 | -0.92 ± 0.02 |


CC(CC=O)N=O

| product | barrier (eV) | reaction energy (eV) |
|---|---|---|
| CC1=NOC(O)C1 | 1.49 ± 0.02 | -1.16 ± 0.02 |
| C=CN=O.C=CO | 2.67 ± 0.02 | 1.43 ± 0.02 |
| C/C(CC=O)=N\O | 2.92 ± 0.02 | -0.75 ± 0.02 |